Calculated reactions (gas phase, electronic energies; relative to separate molecules; from a machine-learned potential)

# N=C=C1CN(O)CS1

| product | barrier (kcal/mol) |
|---|---|
| N=CC1=[S+]CN([O-])C1 | 42 ± 1 |
| C=C(C#N)SCNO | 50 ± 1 |
| N=C=C1C=NCS1.O | 59 ± 1 |
| ON1CSC2(C=N2)C1 | 65 ± 1 |
| CSC(=C=N)CN=O | 104 ± 1 |


# NOC#CSBr.O=CC1=CCP1

| product | barrier (kcal/mol) |
|---|---|
| NOC1=C(SBr)C2CPC2=CO1 | 19 ± 1 |


# NON1C(O)=NSC1N

| product | barrier (kcal/mol) |
|---|---|
| NOS1=NC(O)=NC1N | 11 ± 1 |
| NC1N=C(O)N=[S+]1.N[O-] | 12 ± 2 |
| N=CN(ON)/C(O)=N\S | 35 ± 1 |
| NON1C(=O)NSC1N | 48 ± 1 |